Computed activation energies (gas phase, electronic energies; relative to separate molecules)

CC[C:2](=C=[CH2:1])[S:3]C(CO)=[CH2:4]>>CC[C:2]#C[CH2:1][CH2:4]C(CO)=[S:3]
broken C2–S3; formed C1–C4
barrier 23.8 ± 0.7 kcal/mol

C=[C:1]=C(CC)[S:2][C:3](CO)=[CH2:4]>>C=[CH:1]C(CC)=[S:2].OC[C:3]#[CH:4]
broken S2–C3, C4–H5; formed C1–H5
barrier 56.5 ± 0.7 kcal/mol

C=C(CO)S[C:2](=C=[CH2:1])[CH2:3][CH3:4]>>C=C(CO)S[C:2]#C[CH3:1].[CH2:3]=[CH2:4]
broken C2–C3, C4–H5; formed C1–H5
barrier 59.0 ± 0.7 kcal/mol


C[C:1](F)(N=[NH:2])[O:3]C=[NH:4]>>C/[C:1](F)=N/[NH:2][NH:4]C=[O:3]
broken C1–O3; formed N2–N4
barrier 43.5 ± 0.6 kcal/mol

C[C:1](F)(N=[NH:2])[O:3][CH:4]=N>>C/[C:1](F)=N\[NH2:2].N=[C:4]=[O:3]
broken C1–O3, C4–H5; formed N2–H5
barrier 49.9 ± 0.6 kcal/mol

C[C:1](F)(N=[NH:2])[O:3][CH:4]=N>>C/[C:1](F)=N/[NH2:2].N=[C:4]=[O:3]
broken C1–O3, C4–H5; formed N2–H5
barrier 50.0 ± 0.6 kcal/mol

N=N[C:2](F)([CH3:1])[O:3]C=[NH:4]>>C(=[O:3])[NH2:4].N=N[C:2](F)=[CH2:1]
broken C1–H5, C2–O3; formed N4–H5
barrier 50.5 ± 0.6 kcal/mol

CC(F)(OC=[NH:3])[N:1]=[NH:2]>>CC1(F)OC=[N:3][N:1]1[NH2:2]
broken N3–H4; formed N1–N3, N2–H4
barrier 60.3 ± 0.6 kcal/mol

N=CO[C:2](N=N)([CH3:1])[F:3]>>N=CO[C:2](N=N)=[CH2:1].[FH:3]
broken C1–H4, C2–F3; formed F3–H4
barrier 68.1 ± 0.6 kcal/mol


C[PH:1][CH2:2][C:3](C)(C)C=[O:4]>>C[C:3](C)=C[OH:4].C[P:1]=[CH2:2]
broken P1–H5, C2–C3; formed O4–H5
barrier 50.2 ± 0.6 kcal/mol

CC(C)(C[PH:1]C)[CH:2]=[O:3]>>CC1(C)C[P:1](C)[CH:2]1[OH:3]
broken P1–H4; formed P1–C2, O3–H4
barrier 52.5 ± 0.6 kcal/mol

CP[CH2:1][C:2](C)(C)[CH:3]=O>>CP[CH:1]=[C:2](C)C.O=[CH2:3]
broken C1–H4, C2–C3; formed C3–H4
barrier 74.6 ± 0.6 kcal/mol

CPC[C:1](C)([CH3:2])[CH:3]=O>>CPC[C:1](C)=[CH2:2].O=[CH2:3]
broken C1–C3, C2–H4; formed C3–H4
barrier 79.2 ± 0.6 kcal/mol

C[PH:1][CH2:2][C:3](C)(C)[CH:4]=O>>C[PH:1][C:3](C)(C)[CH2:2][CH:4]=O
broken P1–C2, C3–C4; formed P1–C3, C2–C4
barrier 80.3 ± 2.1 kcal/mol


FC1=[CH:1]N=[PH:2]=C1F.O/C=C\[CH:4]=[CH2:3]>>O/C=C\[C@H:4]([C@@H:1]1N=[P:2]C(F)=C1F)[CH3:3]
broken P2–H5; formed C1–C4, H5–C3
barrier 12.9 ± 0.8 kcal/mol

FC1=[CH:1]N=[PH:2]=C1F.O/C=C\[CH:4]=[CH2:3]>>O/C=C\[CH2:4][CH2:3][CH:1]1N=[P:2]C(F)=C1F
broken P2–H5; formed C1–C3, H5–C4
barrier 19.1 ± 0.8 kcal/mol

C=C/[CH:3]=[CH:4]\O.FC1=[CH:1]N=[PH:2]=C1F>>C=C[C@H:3]([C@@H:1]1N=[P:2]C(F)=C1F)[CH2:4]O
broken P2–H5; formed C1–C3, H5–C4
barrier 22.7 ± 0.8 kcal/mol

FC1=CN=[PH:1]=C1F.O/[CH:3]=C\C=[CH2:2]>>O[CH:3](/C=C\[CH3:2])[P:1]1=NC=C(F)C=1F
broken P1–H4; formed P1–C3, H4–C2
barrier 25.6 ± 0.9 kcal/mol

FC1=C[N:1]=[PH]=[C:2]1F.O/C=C\[CH:4]=[CH2:3]>>O/C=C\[C@@H:4]1[C@@:2]2(F)P[N:1](C=C2F)[CH2:3]1
formed N1–C3, C2–C4
barrier 28.5 ± 0.9 kcal/mol


C[NH:1][CH:2](C1CC1)[O:3]Cl>>C/[N:1]=[CH:2]\C1CC1.Cl[OH:3]
broken N1–H4, C2–O3; formed O3–H4
barrier 35.4 ± 0.6 kcal/mol

C[NH:1][CH:2](C1CC1)[O:3]Cl>>C/[N:1]=[CH:2]/C1CC1.Cl[OH:3]
broken N1–H4, C2–O3; formed O3–H4
barrier 43.3 ± 0.6 kcal/mol

CN[CH:1]([O:2][Cl:3])[CH:4]1CC1>>CN[CH:1]([O:2][CH:4]1CC1)[Cl:3]
broken C1–C4, O2–Cl3; formed C1–Cl3, O2–C4
barrier 46.9 ± 0.6 kcal/mol


CNCO/[N:1]=C/[OH:2]>>CNCO[NH:1]C=[O:2]
broken O2–H3; formed N1–H3
barrier 42.7 ± 0.5 kcal/mol

C[NH:1][CH2:2][O:3]/N=[CH:4]/O>>C[N:1]=[CH2:2].O[CH2:4]N=[O:3]
broken N1–H5, C2–O3; formed C4–H5
barrier 58.7 ± 0.6 kcal/mol

C[NH:1]CO/[N:2]=[CH:3]/O>>C[N:1]1CO[NH:2][CH:3]1O
broken N1–H4; formed N1–C3, N2–H4
barrier 61.9 ± 0.5 kcal/mol